Calculated reactions, lowest barriers found (gas phase, electronic energies; reactants and products apart; closed-shell steps only)

product, barrier, reaction energy (kcal/mol)

N#CCC([O-])/C=C/C=O
N#CCC(C=O)/C=C/[O-]	11.4 ± 0.6	-7.2 ± 0.6
C=C1[N-][C@@H](C=O)[C@@H]1C=O	90.4 ± 0.6	+25.4 ± 0.7
C=CC#CB(CC)NF
C=CC#C/N=B/CC.F	56.9 ± 0.6	-9.5 ± 0.6
CCB1NC1=C=CCF	70.3 ± 2.1	-5.6 ± 0.6
C=C/C(F)=C1/NB1CC	70.3 ± 2.1	-22.8 ± 0.7
FNB1C#CCCCC1	113.4 ± 0.6	+2.1 ± 0.6
CC(=C=N)NC(=O)ON
CC(=C=N)/N=C(/O)ON	52.2 ± 0.6	+20.5 ± 0.6
C=C=C=N.N=C(O)ON	74.0 ± 0.6	+47.6 ± 0.6
CC1=C2[C-](Cl)[NH+]12.N=NC1=NC1=O
CC1=C(C2(N=N)NC2=O)C(Cl)=N1	-7.5 ± 0.8	-104.3 ± 0.8
C=C(C#CC#N)SSCCC
CC(=S)C#CC#N.CCC=S	36.0 ± 0.8	+25.2 ± 0.8
C=NN1CC1C.O=C1NNN1
CC1CN1NCOC1=NNN1	26.5 ± 0.8	+2.9 ± 0.8
CCC1C=CC1(Cl)Cl
CC/C=C/C=C(Cl)Cl	36.5 ± 0.6	-9.2 ± 0.6
CC/C=C\C=C(Cl)Cl	42.5 ± 0.6	-8.0 ± 0.6
CCC1=CC=C1Cl.Cl	62.4 ± 0.6	+48.7 ± 0.6
C=C.ClC1(Cl)C=CC1	63.8 ± 0.6	+28.1 ± 0.6
CC1CCCCC1=C=C(N)F
CC1CCCCC1=C=C=N.F	50.8 ± 0.8	+14.0 ± 0.8
CC1CCCC/C1=C/C(=N)F	53.9 ± 0.8	-23.4 ± 0.8
C=CCCCCC#CC(N)F	60.6 ± 0.8	+21.4 ± 0.8
C=CCC[C@@H](C)C#C[C@H](N)F	79.3 ± 0.8	+21.3 ± 0.8
C[C@@]1(N)O[C@H](C=N)C1=S
CC(=N)C(=S)C(O)C=N	29.1 ± 0.6	-10.7 ± 0.6
C=C(N)C(=S)C(O)C=N	30.6 ± 0.6	-7.7 ± 0.6
CC(=[NH2+])C([S-])C(=O)C=N	43.1 ± 0.6	-6.6 ± 0.6
C[C@@]1(N)O[C@@H]2C=N[C@@]21S	54.7 ± 0.6	+15.4 ± 0.7
CC1(N)O/C(=C/N)C1=S	56.1 ± 0.6	-9.3 ± 0.6
N#C[C@@H]1[C@H]2CC[C@@]12N
N#CC1CCCC1=N	77.7 ± 0.6	-32.7 ± 0.6
CC[C@H]1C(=N)[C@@H]1C#N	98.1 ± 0.6	+4.0 ± 0.6
C[C@H](C(=N)F)[C@@H](C)O
C[C@H](C#N)[C@@H](C)O.F	49.9 ± 0.6	+2.8 ± 0.6
C[C@@H]1C(=N)O[C@@H]1C.F	50.3 ± 0.6	+15.1 ± 0.6
C[C@H]1O[C@](N)(F)[C@H]1C	54.8 ± 0.6	+5.0 ± 0.6
C/C=C(/C)C(=N)F.O	67.1 ± 0.6	+12.4 ± 0.6
C=CC(C)C(=N)F.O	71.1 ± 0.6	+15.9 ± 0.6
C/C(=C(\N)F)C(C)O	75.5 ± 0.6	+9.5 ± 0.6
CC=O.CCC(=N)F	89.3 ± 0.6	+13.9 ± 0.6
C[C@@H]1[C@H](O)NC1(N=O)N=O
C[C@H]1/C(=N/ON=O)N[C@H]1O	14.4 ± 2.1	-15.0 ± 0.7
CC(C=O)C(N)(N=O)N=O	44.2 ± 0.8	-10.0 ± 0.7
C=CC(O)N/C(N=O)=N/O	45.0 ± 0.7	-14.2 ± 2.1
CC1C=NC1(N=O)N=O.O	65.3 ± 0.8	+23.5 ± 0.7